Computed reactions and barriers (electronic energies, gas phase; relative to separate molecules; products apart, ions in contact; closed-shell steps only)

reactant: C1=C[C:2]([CH3:1])([CH2:3][Br:4])SC1
product: C1=C[C:2]([CH2:3][CH3:1])([Br:4])SC1
bonds: broken C1-C2, C3-Br4; formed C1-C3, C2-Br4
barrier: 62.5 ± 0.6 kcal/mol
reaction energy: 0.1 ± 0.6 kcal/mol

reactant: C[C:1]1(CBr)C=C[CH2:2][S:3]1
product: C/[C:1](=C/C=[CH:2]\[SH:3])CBr
bonds: broken C1-S3, C2-H4; formed S3-H4
barrier: 67.1 ± 0.6 kcal/mol
reaction energy: 14.7 ± 0.6 kcal/mol

reactant: CC1([CH2:1]Br)SC[CH:3]=[CH:2]1
product: C[C@@]12SC[CH2:3][C@@H:2]1[C@H:1]2Br
bonds: broken C1-H4; formed C1-C2, C3-H4
barrier: 77.7 ± 0.6 kcal/mol
reaction energy: 11.1 ± 0.6 kcal/mol

reactant: BrC[C:2]1([CH3:1])C=C[CH2:3]S1
product: BrC[c:2]1cc[cH:3]s1.[CH4:1]
bonds: broken C1-C2, C3-H4; formed C1-H4
barrier: 78.3 ± 0.6 kcal/mol
reaction energy: 1.6 ± 0.6 kcal/mol


reactant: NN[C@@H](O)[C@@:1]1(N)[CH2:2][O:3]1
product: NN[C@@H](O)[C@H:1](N)[CH:2]=[O:3]
bonds: broken C1-O3, C2-H4; formed C1-H4
barrier: 32.5 ± 0.6 kcal/mol
reaction energy: -14.1 ± 0.6 kcal/mol

reactant: NN[C@@H](O)[C@@:1]1([NH2:2])C[O:3]1
product: NNC(O)[C:1](C[OH:3])=[NH:2]
bonds: broken C1-O3, N2-H4; formed O3-H4
barrier: 58.5 ± 0.6 kcal/mol
reaction energy: -8.2 ± 0.6 kcal/mol

reactant: N[C@]1([C@@H:2]([NH:1]N)[OH:3])CO1
product: NC1(/[CH:2]=[N:1]/N)CO1.[OH2:3]
bonds: broken N1-H4, C2-O3; formed O3-H4
barrier: 61.3 ± 0.6 kcal/mol
reaction energy: 11.8 ± 0.6 kcal/mol


reactant: CCC[CH:1]([CH3:2])[O:3]COC
product: CCC[CH:1]=[CH2:2].COC[OH:3]
bonds: broken C1-O3, C2-H4; formed O3-H4
barrier: 68.9 ± 0.4 kcal/mol
reaction energy: 17.8 ± 0.4 kcal/mol

reactant: CC[CH2:1][CH:2](C)[O:3]COC
product: CC/[CH:1]=[CH:2]/C.COC[OH:3]
bonds: broken C1-H4, C2-O3; formed O3-H4
barrier: 69.6 ± 0.4 kcal/mol
reaction energy: 15.6 ± 0.4 kcal/mol

reactant: CCCC(C)O[CH2:1][O:2][CH3:3]
product: CCCC(C)O[CH3:1].[O:2]=[CH2:3]
bonds: broken C1-O2, C3-H4; formed C1-H4
barrier: 79.1 ± 0.4 kcal/mol
reaction energy: 16.5 ± 0.4 kcal/mol


reactant: C1CC[PH:1]OC1.CN=[C:2]=[N:3]SC
product: C/N=[CH:2]/[N:3](SC)[P:1]1CCCCO1
bonds: broken P1-H4; formed P1-N3, H4-C2
barrier: 37.7 ± 0.9 kcal/mol
reaction energy: -32.7 ± 0.8 kcal/mol

reactant: C1CC[PH:1]OC1.CN=C=[N:2][S:3]C
product: C1CC[P:1]=[O+]C1.CN=C=[NH:2].C[S-:3]
bonds: broken P1-H4, N2-S3; formed H4-N2
barrier: 47.7 ± 2.3 kcal/mol
reaction energy: 34.5 ± 2.2 kcal/mol


reactant: O[C@H:1]1C[C@:2]1(CCl)[SH:3]
product: O[CH2:1]C[C:2](CCl)=[S:3]
bonds: broken C1-C2, S3-H4; formed C1-H4
barrier: 54.7 ± 2.1 kcal/mol
reaction energy: -8.0 ± 0.5 kcal/mol

reactant: O[C@H]1[CH2:1][C@@:2]1(S)[CH2:3]Cl
product: OC([CH3:1])/[C:2](S)=[CH:3]/Cl
bonds: broken C1-C2, C3-H4; formed C1-H4
barrier: 66.1 ± 2.1 kcal/mol
reaction energy: -8.8 ± 0.5 kcal/mol

reactant: S[C@]1(CCl)[C@@H:2]([OH:1])[CH2:3]1
product: SC(CCl)([CH:2]=[O:1])[CH3:3]
bonds: broken O1-H4, C2-C3; formed C3-H4
barrier: 72.3 ± 0.5 kcal/mol
reaction energy: -18.2 ± 0.5 kcal/mol

reactant: S[C@@:3]1(CCl)C[C@@H:2]1[OH:1]
product: S[CH:3](CCl)C[CH:2]=[O:1]
bonds: broken O1-H4, C2-C3; formed C3-H4
barrier: 75.5 ± 0.5 kcal/mol
reaction energy: -17.6 ± 0.5 kcal/mol

reactant: O[C@H]1C[C@@:1]1([SH:2])[CH2:3]Cl
product: OC1C/[C:1]1=[CH:3]/Cl.[SH2:2]
bonds: broken C1-S2, C3-H4; formed S2-H4
barrier: 86.0 ± 0.5 kcal/mol
reaction energy: 34.1 ± 0.5 kcal/mol


reactant: C=[C:1]=C[CH2:2]CC.F[C:3]1=[CH:4]C1Cl
product: C=[C:1](/C=[CH:2]/CC)[C@@:3]1(F)[C@H](Cl)[CH2:4]1
bonds: broken C2-H5; formed C1-C3, H5-C4
barrier: 24.0 ± 0.8 kcal/mol
reaction energy: -65.8 ± 0.8 kcal/mol

reactant: CCC[CH:2]=C=[CH2:1].F[C:3]1=[CH:4]C1Cl
product: CCC[C@H:2](C#[CH:1])[C@@:3]1(F)[C@H](Cl)[CH2:4]1
bonds: broken C1-H5; formed C2-C3, H5-C4
barrier: 24.0 ± 0.8 kcal/mol
reaction energy: -48.1 ± 0.8 kcal/mol

reactant: CCC[CH:2]=C=[CH2:1].F[C:3]1=[CH:4]C1Cl
product: CCC[C:2]#C[CH2:1][C@H:4]1[C@@H](Cl)[C@@H:3]1F
bonds: broken C2-H5; formed C1-C4, H5-C3
barrier: 25.2 ± 0.8 kcal/mol
reaction energy: -50.3 ± 0.8 kcal/mol


reactant: C/[CH:4]=C/[CH2:3][N:2]=[CH2:1]
product: C[CH2:4]C=[CH2:3].[CH:1]#[N:2]
bonds: broken C1-H5, N2-C3; formed C4-H5
barrier: 45.3 ± 0.4 kcal/mol
reaction energy: 2.1 ± 0.4 kcal/mol

reactant: C/[CH:4]=[CH:3]/C[N:2]=[CH2:1]
product: C[C@H:4]1[CH2:1][N:2]2C[C@H:3]21
bonds: formed C1-C4, N2-C3
barrier: 61.4 ± 0.5 kcal/mol
reaction energy: 17.3 ± 0.4 kcal/mol

reactant: C(=[CH:3]\C[N:2]=[CH2:1])/[CH3:4]
product: C([CH:3]1C[N:2]1[CH3:1])=[CH2:4]
bonds: broken C4-H5; formed C1-H5, N2-C3
barrier: 62.5 ± 0.4 kcal/mol
reaction energy: 13.9 ± 0.4 kcal/mol

reactant: C=[N:1][CH2:2]/C=C/C
product: C=[NH+:1][CH-:2]/C=C/C
bonds: broken C2-H3; formed N1-H3
barrier: 65.5 ± 0.5 kcal/mol
reaction energy: 21.9 ± 0.4 kcal/mol

reactant: C=N[CH2:1]/C=[CH:2]/C
product: C=N/[CH:1]=C/[CH2:2]C
bonds: broken C1-H3; formed C2-H3
barrier: 77.4 ± 0.4 kcal/mol
reaction energy: -3.6 ± 0.4 kcal/mol


reactant: C/C(=[CH:1]/C)[O:2][N:3](C)[CH3:4]
product: CC([CH2:1]C)=[O:2].C[N:3]=[CH2:4]
bonds: broken O2-N3, C4-H5; formed C1-H5
barrier: 25.7 ± 0.6 kcal/mol
reaction energy: -29.3 ± 0.6 kcal/mol